Computed activation energies (gas phase, electronic energies; relative to separate molecules; closed-shell steps only; from a machine-learned potential)

reactant: CSC(=N)N=O.C[C@@H](Br)[C@H](C)F
product: CS/C(N)=N/O[C@](C)(Br)[C@H](C)F
barrier: 42 ± 2 kcal/mol

reactant: CSC(=N)N=O.C[C@@H](Br)[C@H](C)F
product: CS/C(=N/O)N[C@](C)(Br)[C@H](C)F
barrier: 45 ± 2 kcal/mol

* * *

reactant: C[C@H]1N2N[C@@]12O
product: C/C=N/C(=N)O
barrier: 18 ± 1 kcal/mol

reactant: C[C@H]1N2N[C@@]12O
product: CC1NNC1=O
barrier: 44 ± 1 kcal/mol

reactant: C[C@H]1N2N[C@@]12O
product: C/C=C(\O)N=N
barrier: 51 ± 1 kcal/mol

reactant: C[C@H]1N2N[C@@]12O
product: CCN1NC1=O
barrier: 70 ± 1 kcal/mol

* * *

reactant: C=C(PC)SC.CCCC(=O)Cl
product: CCCC(O)(Cl)C/C(=P/C)SC
barrier: 30 ± 1 kcal/mol

reactant: C=C(PC)SC.CCCC(=O)Cl
product: C=C(SC)P(C)Cl.CCCC=O
barrier: 49 ± 1 kcal/mol

reactant: C=C(PC)SC.CCCC(=O)Cl
product: CC/C=C(/Cl)OCC(PC)SC
barrier: 50 ± 1 kcal/mol

reactant: C=C(PC)SC.CCCC(=O)Cl
product: C=C(SC)P(C)OC(Cl)CCC
barrier: 56 ± 1 kcal/mol

reactant: C=C(PC)SC.CCCC(=O)Cl
product: C=C(PCC(O)(Cl)CCC)SC
barrier: 83 ± 1 kcal/mol

* * *

reactant: [BH3-][O+](C)COCC(N)=O
product: BOC.COCC(N)=O
barrier: 49 ± 1 kcal/mol

reactant: [BH3-][O+](C)COCC(N)=O
product: BOCOCC(N)=O.C
barrier: 62 ± 1 kcal/mol

* * *

reactant: CBC(=O)/C(O)=C/C=O
product: CBC(=O)C(=O)/C=C\O
barrier: 8 ± 1 kcal/mol

reactant: CBC(=O)/C(O)=C/C=O
product: CB(O)C1O/C1=C/C=O
barrier: 65 ± 1 kcal/mol

reactant: CBC(=O)/C(O)=C/C=O
product: C[BH-]1C(=O)C(O)=C1C=[OH+]
barrier: 68 ± 1 kcal/mol

* * *

reactant: CC[C@]1([C@H](C)CCO)C[C@H]1F
product: C=C(F)[C@H](CC)[C@H](C)CCO
barrier: 68 ± 1 kcal/mol

reactant: CC[C@]1([C@H](C)CCO)C[C@H]1F
product: CC/C(=C(\C)F)C(C)CCO
barrier: 68 ± 1 kcal/mol

reactant: CC[C@]1([C@H](C)CCO)C[C@H]1F
product: C=C[C@@H](C)[C@@]1(CC)C[C@H]1F.O
barrier: 71 ± 1 kcal/mol

reactant: CC[C@]1([C@H](C)CCO)C[C@H]1F
product: CC[C@@]1(CO)[C@H](C)CC[C@H]1F
barrier: 130 ± 2 kcal/mol

* * *

reactant: CC1=NOCC12CN2N
product: CC1=NOCC12[CH-]N2[NH3+]
barrier: 64 ± 1 kcal/mol

reactant: CC1=NOCC12CN2N
product: C=C1NOCC12CN2N
barrier: 79 ± 1 kcal/mol

* * *

reactant: CC1(CO)BOCC(=S)C1
product: C[C@]12BOC[C@](S)(C1)OC2
barrier: 28 ± 1 kcal/mol

reactant: CC1(CO)BOCC(=S)C1
product: C=C(C)CC(=S)COBO
barrier: 29 ± 1 kcal/mol

reactant: CC1(CO)BOCC(=S)C1
product: BOCC(=S)CC(=C)CO
barrier: 48 ± 1 kcal/mol

reactant: CC1(CO)BOCC(=S)C1
product: C=C(S)COBC(=C)CO
barrier: 52 ± 1 kcal/mol

reactant: CC1(CO)BOCC(=S)C1
product: C=O.CC1BOCC(=S)C1
barrier: 91 ± 1 kcal/mol

* * *

reactant: CCOOCC(O)Br
product: Br.CCOOCC=O
barrier: 40 ± 1 kcal/mol

reactant: CCOOCC(O)Br
product: Br.CCOO/C=C/O
barrier: 48 ± 1 kcal/mol

reactant: CCOOCC(O)Br
product: COCOCC(O)Br
barrier: 67 ± 1 kcal/mol

* * *

reactant: C[C@]1(O)CSC[C@H]2C[C@]21O
product: CC1(O)CSCCCC1=O
barrier: 70 ± 1 kcal/mol

reactant: C[C@]1(O)CSC[C@H]2C[C@]21O
product: CC1=CSC[C@H]2C[C@@]12O.O
barrier: 71 ± 1 kcal/mol

reactant: C[C@]1(O)CSC[C@H]2C[C@]21O
product: C[C@@H]1CSC[C@](C)(O)C1=O
barrier: 73 ± 1 kcal/mol

reactant: C[C@]1(O)CSC[C@H]2C[C@]21O
product: C=C1[C@@H](O)CSC[C@]1(C)O
barrier: 77 ± 2 kcal/mol

reactant: C[C@]1(O)CSC[C@H]2C[C@]21O
product: CSC[C@H]1C[C@@]1(O)C(C)=O
barrier: 84 ± 1 kcal/mol

* * *

reactant: CC(C)=C(SNN)C(C)O
product: CC(C)C(=S)C(C)O.N=N
barrier: 30 ± 1 kcal/mol

reactant: CC(C)=C(SNN)C(C)O
product: C=CC(SNN)=C(C)C.O
barrier: 74 ± 1 kcal/mol

reactant: CC(C)=C(SNN)C(C)O
product: C.C=C(C)/C(=C/O)SNN
barrier: 75 ± 1 kcal/mol

* * *

reactant: CC1(N)C=C1.O=C=C1CC1P
product: C[C@]1(N)C[C@H]1C(=O)C1=C[C@@H]1P
barrier: 27 ± 1 kcal/mol